Addition: 6 computed examples (electronic energies, gas phase; relative to separate molecules)

(barrier, reaction energy; kJ/mol)
- CC(=O)C(=O)O.CNC → CN(C)C(C)(O)C(=O)O: 109 ± 3, -50 ± 3
- C=CC(=C)C.CC(=O)[SiH3] → C=C=C(C)CC(C)(O)[SiH3]: 154 ± 3, -1 ± 3
- Br.O=CCCc1ccccc1 → O=CCC[C@H]1C=CC=C[C@@H]1Br: 181 ± 3, 59 ± 3
- BO.CC(=O)Br → BOC(C)(O)Br: 183 ± 2, -5 ± 2
- C#CCC=O.CCO → C=C(CC=O)OCC: 200 ± 1, -151 ± 1
- BCC1CC1=C.C#Cc1ccns1 → BCC1=C(CC2(C#C)CC=NS2)C1: 229 ± 4, 39 ± 4